Loss of ethylene: 6 computed examples (gas phase, electronic energies; products apart; closed-shell steps only; ±0.6 kcal/mol)

(reaction energy; kcal/mol)
CCC(C)/N=C(/C)Cl>>C/C=N/C(C)Cl.C=C  31.1
C=C(NC)C(C)(O)CC>>C=C.CN/C(C)=C(\C)O  31.1
CCNC(=O)[C@H](C)[C@@H](C)S>>C=C.C[C@@H](S)[C@@H](C)C(=N)O  34.1
CCCC(=C=O)PC>>C=C.C=C(C=O)PC  29.1
CC[C@H]1C=C(C)[C@@H](C)N1O>>C=C.C[C@H]1C=CN(O)[C@@H]1C  27.9
C/C=C(\CC)CCP>>C/C=C/CCP.C=C  26.9